Calculated reaction path (gas phase, no zero-point energy; ±2 kJ/mol)

N#CC(O)(F)CBr → F.N#CC(=O)CBr (loss of hydrogen fluoride)

Reactant (Å):
C -0.052 0.114 -0.427
O 1.178 -0.271 -0.882
C -1.020 -1.013 -0.423
N -1.759 -1.900 -0.443
C 0.097 0.769 0.930
F -0.586 1.075 -1.264
Br 0.706 -0.473 2.265
H 1.080 -0.804 -1.674
H -0.859 1.165 1.252
H 0.835 1.560 0.839

Transition state (Å), 198 kJ/mol above it:
C 0.110 -0.240 -0.256
O 1.160 -0.512 -0.935
C -1.022 -1.168 -0.299
N -1.908 -1.911 -0.305
C 0.151 0.685 0.916
F -0.337 0.928 -1.574
Br 0.679 -0.412 2.421
H 0.702 0.299 -1.683
H -0.822 1.108 1.134
H 0.911 1.440 0.758

Product (Å), at +10 kJ/mol:
C -0.177 -0.537 -0.292
O 0.557 -0.430 -1.247
C -0.941 -1.776 -0.094
N -1.586 -2.726 0.050
C -0.377 0.532 0.741
F 1.663 2.016 -1.314
Br 0.360 -0.142 2.399
H 1.400 1.134 -1.446
H -1.434 0.715 0.913
H 0.158 1.433 0.464

Bond lengths, start to saddle to product (Å; atoms in order): C1–F6 1.38, 1.82, 3.31; O2–H8 0.96, 1.19, 1.79; F6–H8 2.54, 1.22, 0.93


N#CC(O)CCC(=O)O → N#CC1CCC(O)(O)O1

Reactant (Å):
C -0.226 -0.365 1.447
O 1.148 -0.606 1.286
C -0.887 -1.473 2.176
N -1.427 -2.337 2.722
C -0.968 -0.120 0.134
C -0.310 0.955 -0.716
C 0.852 0.445 -1.524
O 1.255 -0.693 -1.543
O 1.400 1.417 -2.266
H -0.304 0.522 2.076
H 1.274 -1.118 0.478
H -1.023 -1.053 -0.428
H -1.990 0.173 0.376
H -1.023 1.374 -1.427
H 0.046 1.791 -0.111
H 2.132 1.017 -2.753

Transition state (Å), 178 kJ/mol above it:
C -0.202 -0.237 1.263
O 1.066 -0.380 0.686
C -0.556 -1.409 2.078
N -0.860 -2.333 2.703
C -1.215 -0.019 0.129
C -0.501 0.912 -0.839
C 0.874 0.365 -1.079
O 1.079 -0.851 -1.498
O 1.790 1.275 -1.337
H -0.195 0.636 1.925
H 1.078 -1.141 -0.379
H -1.429 -0.971 -0.356
H -2.149 0.401 0.493
H -1.006 0.961 -1.804
H -0.411 1.920 -0.438
H 2.585 0.804 -1.618

Product (Å), at +38 kJ/mol:
C -0.256 -0.081 1.258
O 0.999 -0.171 0.590
C -0.457 -1.281 2.076
N -0.651 -2.229 2.710
C -1.312 0.079 0.159
C -0.522 0.858 -0.879
C 0.861 0.246 -0.767
O 1.005 -0.890 -1.571
O 1.821 1.174 -1.090
H -0.247 0.788 1.919
H 1.222 -1.618 -0.983
H -1.597 -0.899 -0.224
H -2.200 0.589 0.522
H -0.900 0.760 -1.892
H -0.451 1.913 -0.618
H 2.633 0.696 -1.280

Bond lengths, start to saddle to product (Å; atoms in order): O2–H11 0.96, 1.31, 2.15; O2–C7 3.01, 1.93, 1.43; O8–H11 2.07, 1.16, 0.96